Loss of carbon monoxide, calculated barrier (gas phase, electronic energies; closed-shell steps only)

(barrier; kJ/mol)
CC(F)(C(=O)F)N1CC1>>C/C(F)=N/CCF.[C-]#[O+]  341 ± 9
CB(C=O)NSC(=O)[SiH3]>>CB(C=O)NS[SiH3].[C-]#[O+]  145 ± 3
CC(=O)OCO/C=C/C(C)(C)C>>COCO/C=C/C(C)(C)C.[C-]#[O+]  476 ± 2
O=C1CNOC1=O>>O=C=CNO.[C-]#[O+]  334 ± 2
COC(=O)CC(=O)OP(=O)(O)O>>COC(=O)COP(=O)(O)O.[C-]#[O+]  423 ± 4
C=CC(=C)[SiH2]C(=O)F>>C=CC(=C)[SiH2]F.[C-]#[O+]  75 ± 2
O=C1OBCOC1=O>>O=C1OBCO1.[C-]#[O+]  212 ± 2